Lowest calculated barriers found (gas phase, electronic energies; reactants and products apart; closed-shell steps only; machine-learned potential)

From CCN(SC)C1=C=NCC1
  C=S.CC/N=C1/C=NCC1   Ea = 12.2 ± 0.7 kcal/mol   energy change -41.1 ± 0.7 kcal/mol
  CCC1=NCC/C1=N\SC   Ea = 37.7 ± 0.7 kcal/mol   energy change -74.5 ± 0.7 kcal/mol

* * *

From ClC1=C2C=CC1CO2
  Cl[C@]12C3=C[C@H]1[C@H]2CO3   Ea = 14.8 ± 2.1 kcal/mol   energy change -4.4 ± 2.1 kcal/mol
  C=[O+][c-]1cccc1Cl   Ea = 24.6 ± 2.1 kcal/mol   energy change -38.1 ± 2.1 kcal/mol
  O=C1C=C[C@H]2C[C@@]12Cl   Ea = 25.2 ± 2.3 kcal/mol   energy change -86.2 ± 2.1 kcal/mol

* * *

From C1C2=C1SSS2.C=C1[C@H]2O[C@@]12C
  CC1=C2C[C@]34C[C@]3(SSS4)[C@H]2O1   Ea = 4.4 ± 0.8 kcal/mol   energy change -107.6 ± 0.8 kcal/mol

* * *

From CC[C@]1(N)C(C)=C(O)[C@H]1O
  CC/C(N)=C(C)\C(O)=C/O   Ea = 36.2 ± 0.7 kcal/mol   energy change -2.8 ± 0.7 kcal/mol
  CC[C@]1(N)[C@H](C)[C@@]2(O)O[C@@H]12   Ea = 68.5 ± 0.8 kcal/mol   energy change +17.4 ± 0.7 kcal/mol
  CCC(N)(CO)C(C)=C=O   Ea = 74.4 ± 0.7 kcal/mol   energy change -2.1 ± 0.7 kcal/mol
  CCC(N)(C=O)/C(C)=C/O   Ea = 80.8 ± 0.7 kcal/mol   energy change -5.7 ± 0.7 kcal/mol

* * *

From N=CCC1(F)C=CC1
  C=C/C=C(/F)CC=N   Ea = 35.5 ± 0.6 kcal/mol   energy change -8.7 ± 0.6 kcal/mol
  F.N=C/C=C1/C=CC1   Ea = 58.8 ± 0.6 kcal/mol   energy change +11.0 ± 0.6 kcal/mol
  C=CNC1C=C(F)C1   Ea = 59.4 ± 0.6 kcal/mol   energy change +7.9 ± 0.6 kcal/mol
  C=C=N.FC1=CCC1   Ea = 74.0 ± 0.6 kcal/mol   energy change +30.6 ± 0.6 kcal/mol
  F.N=CCC1=CC=C1   Ea = 76.8 ± 0.6 kcal/mol   energy change +50.7 ± 0.6 kcal/mol
  F[C@]12CC=N[C@H]1CC2   Ea = 82.2 ± 0.6 kcal/mol   energy change -20.6 ± 0.6 kcal/mol

* * *

From CS[C@]1(C)CC(=O)O[C@@H]1C=O
  CSC(C)(CC=O)C(=O)C=O   Ea = 81.9 ± 0.8 kcal/mol   energy change +23.0 ± 0.8 kcal/mol
  CSC(C)(C=C=O)CC(=O)O   Ea = 83.7 ± 0.8 kcal/mol   energy change +6.0 ± 0.8 kcal/mol

* * *

From CCCCBN.CN(C)[SiH2]Cl
  CCCC[BH-](N)[N+](C)(C)[SiH2]Cl   Ea = 5.5 ± 0.8 kcal/mol   energy change +0.1 ± 0.8 kcal/mol
  CCC[C@H](BN)[Si@@H](Cl)N(C)C.[H][H]   Ea = 66.9 ± 0.8 kcal/mol   energy change -0.3 ± 0.8 kcal/mol

* * *

From C=C1C[BH-]2[OH+]C2/C(=C/Cl)C1C
  C=C1CB(O)C/C(=C/Cl)C1C   Ea = 16.9 ± 0.8 kcal/mol   energy change -56.1 ± 0.8 kcal/mol
  C=C1CB2O[C@H]2/C(=C/Cl)[C@H]1C.[H][H]   Ea = 38.1 ± 0.8 kcal/mol   energy change +18.0 ± 0.8 kcal/mol
  C[C@H]1[C@@]23CB[C@@H](O)[C@@]12[C@@H](Cl)C3   Ea = 81.9 ± 2.1 kcal/mol   energy change +21.6 ± 0.8 kcal/mol